Ring closure (ring of 5), calculated (gas phase, electronic energies; closed-shell steps only)

barrier, reaction energy in kcal/mol
N=C1BC=CCC1>>[BH-]1=CC2CCC1=[NH+]2  61.8 ± 0.5  53.0 ± 0.5
C=C/N=C\C#COC>>CO[C]C1=CN=CC1  31.6 ± 0.6  5.6 ± 0.6
NCCC(F)=C=O>>[O-]C1=C(F)CC[NH2+]1  0.8 ± 0.5  -0.7 ± 0.5
C=C=C(CO)C(C)CN>>C=C1[NH2+]CC(C)[C-]1CO  33.2 ± 0.6  26.7 ± 0.7
C#CP1C=CC(O)=CS1>>OC1=CC=P2=C=CC1S2  36.9 ± 0.7  33.0 ± 2.1